Easiest reactions found, calculated (gas phase, no zero-point energy; reactants and products apart; closed-shell steps only)

reactant: CONP(C)O.NC#CS
product: CONP(C)O.N=C=CS
barrier: 40.9 ± 0.8 kcal/mol
reaction energy: -10.4 ± 0.7 kcal/mol

reactant: CONP(C)O.NC#CS
product: CON=[PH](C)O.N=C=CS
barrier: 44.2 ± 0.8 kcal/mol
reaction energy: 6.4 ± 0.7 kcal/mol

reactant: PC1=C2CC2SS1
product: C=C(C=S)C(P)=S
barrier: 18.9 ± 0.5 kcal/mol
reaction energy: -16.4 ± 0.6 kcal/mol

reactant: PC1=C2CC2SS1
product: P=C1SS[C@@H]2C[C@H]12
barrier: 47.1 ± 0.5 kcal/mol
reaction energy: -30.6 ± 0.6 kcal/mol

reactant: C/C=C1\OP1C.NC=C=COO
product: CC(C(=O)P(C)O)/C(C=O)=C\N
barrier: 12.7 ± 2.2 kcal/mol
reaction energy: -154.7 ± 0.8 kcal/mol